Addition: 10 computed examples (gas phase, no zero-point energy; relative to separate molecules; closed-shell steps only; machine-learned potential)

(barrier, reaction energy; kcal/mol)
BO.CP(C)C1=CCC1>>CP(C)[C@H]1CC[C@@H]1BO  13.3 ± 0.6  -34.6 ± 0.6
BrC1=CCC1.C=P>>PCC1CC=C1Br  16.8 ± 0.5  -26.8 ± 0.5
C#CCC1=CCC1.O=CO>>C#CCC1(OC=O)CCC1  32.5 ± 0.4  -20.9 ± 0.4
C=CO/N=C\O.CC1=C(Cl)NO1>>C=CON(C=O)[C@]1(C)ON[C@H]1Cl  32.8 ± 0.9  -26.0 ± 0.8
BrC1=CCC1.O=CO>>O=COC1(Br)CCC1  35.9 ± 0.6  -19.3 ± 0.6
C=P.OCCC1=CCC1>>PCOCCC1=CCC1  36.1 ± 0.6  -12.9 ± 0.6
C=C=C(C)C=C.C=CSC(N)=S>>C=CSC(=N)SC(C)(C=C)C=C  37.2 ± 0.8  -16.9 ± 0.8
C=CB1OC1N.NC1C=N1>>N[C@H]1OB1CCN[C@H]1C=N1  38.0 ± 0.7  -16.0 ± 0.7
CCC1=CCC1.CNC>>CC[C@H]1CC[C@@H]1N(C)C  47.3 ± 0.7  -25.3 ± 0.6
C#N.Fc1ccc(C2=CCC2)cc1>>N#CC1C=C(C2=CCC2)CC=C1F  57.1 ± 0.9  5.9 ± 0.9